O=C1C=CC(=O)C([SiH3])=C1 with 7 partners: lowest computed barriers found (gas phase, no zero-point energy; relative to separate molecules; from a machine-learned potential, ±4 kJ/mol)

methyl vinyl ether: COCCC1C(=O)C=CC(=O)C1=[SiH2], barrier 143 kJ/mol, ΔE -1 kJ/mol
hydrazoic acid: O=C1C=CC(=O)[C@@]2([SiH3])N=NN[C@@H]12, barrier 74 kJ/mol, ΔE -61 kJ/mol
hydrazine: NN[C@@H]1C(=O)C=CC(=O)[C@H]1[SiH3], barrier 150 kJ/mol, ΔE -68 kJ/mol
phenol: O=C1C=CC(=O)[C@@]2([SiH3])[C@H]3C=C[C@](O)(C=C3)[C@@H]12, barrier 102 kJ/mol, ΔE +33 kJ/mol
2-methoxybutadiene: CO/C(C)=C/C[SiH2]C1=CC(=O)C=CC1=O, barrier 131 kJ/mol, ΔE -130 kJ/mol
1,3-butadiene: O=C1C=CC(=O)[C@@]2([SiH3])CC=CC[C@@H]12, barrier 67 kJ/mol, ΔE -154 kJ/mol
hydroxylamine: O=C1CC(NO)C(=O)C=C1[SiH3], barrier 163 kJ/mol, ΔE -69 kJ/mol